Loss of methylamine, calculated barrier and reaction energy (gas phase, no zero-point energy; products apart; closed-shell steps only; machine-learned potential, ±0.6 kcal/mol)

(barrier, reaction energy; kcal/mol)
CNC(N)(CC=O)C(C)C>>CC(C)C(=N)CC=O.CN  51.8  14.1
CCCCC(=N)NC>>CCCCC#N.CN  65.7  12.5
CCN(C(=N)NC)C(C)C>>CCN(C#N)C(C)C.CN  66.7  18.9
CNC(C)C(C)=C=C[SiH3]>>C=CC(C)=C=C[SiH3].CN  71.6  17.1
CN(C)C(O)(Br)CN>>CN.CN(C)C(=O)Br  86.0  4.9